Computed reactions, easiest found (electronic energies, gas phase; products apart; ±3 kJ/mol)

C/C=C(\C=N)CC(C)=N
* C=C/C(=C\N)CC(C)=N, Ea = 139 kJ/mol, energy change 9 kJ/mol
* CC1=[NH+]C(C)/C(=C/[NH-])C1, Ea = 163 kJ/mol, energy change 159 kJ/mol
* C=C(C=N)CC.CC#N, Ea = 185 kJ/mol, energy change 25 kJ/mol
* C[C@@H]1N[C@@]2(C)CC1=CN2, Ea = 278 kJ/mol, energy change 191 kJ/mol